Isomers by computed energy, eV (gas phase, no zero-point energy; best shapes found; ±0.03 eV)

C/C=C(\F)C(=S)CC=S < CC1SC(/C=C/S)=C1F < C[C@H]1SC([C@@H]2CS2)=C1F < C[C@H]1SC([C@H]2CS2)=C1F < CC1SC(CC=S)=C1F
0.00, 0.01, 0.08, 0.12, 0.20